Isomers by computed energy, kcal/mol (gas phase, electronic energies; best shapes found; ±0.6 kcal/mol)

CP/C=C/OCC(C)=O < C/P=C/COCC(C)=O < C=C1COCC(PC)O1 < C=C(O)COC/C=P/C < CPCC1=[O+][CH-]COC1
0.0, 6.1, 8.5, 15.8, 53.2

---

C[C@@H]1SC[C@H](O)C1=O < CCC(=O)/C(O)=C\S < CCC(=O)[C@@H]1S[C@H]1O < CCC(=O)C(O)C=S < CC/C(O)=C(\O)C=S < C/C=C1\O[C@@H](S)[C@@H]1O
0.0, 12.6, 15.5, 15.8, 17.0, 37.5

---

CCCCCC(=O)S < CCCCCC(O)=S < CCCC/C=C(/O)S
0.0, 1.7, 17.8

---

CCC1=CN=CC(C)O1 < CCC1C=NC=C(C)O1 < C=C1C=NCC(CC)O1 < CCC1(C)C=NC=CO1 < C/C=C/C=N\CC(C)=O < CC[C@@]12CN=C[C@]1(C)O2 < CC/C=C\N=C/C(C)=O
0.0, 0.1, 1.5, 1.7, 3.8, 7.8, 9.5